Computed reactions and their energies (electronic energies, gas phase; reactants and products apart; ±4 kJ/mol)

Start: CC(N)N=O.FCCS

| product | reaction energy (kJ/mol) | kind |
|---|---|---|
| CC(N)N(O)SCCF | -71 | addition |
| CCN.O=NSCCF | +5 |  |

Start: C=C(Cl)/C=N/CC

| product | reaction energy (kJ/mol) | kind |
|---|---|---|
| CCN1C=C(Cl)C1 | +82 | ring closure (ring of 4) |
| C/C=N/C=C(\C)Cl | -29 | [1,5] hydrogen shift |
| C/C(Cl)=C\N1CC1 | +71 |  |
| C=C=C/N=C/C.Cl | +120 | loss of hydrogen chloride |
| C#C/C=N/CC.Cl | +144 | loss of hydrogen chloride |

Start: Cl.Fc1ccc(/C=C/CCl)cc1

| product | reaction energy (kJ/mol) | kind |
|---|---|---|
| FC1=CC(Cl)/C(=C\CCCl)C=C1 | +51 | addition |
| Fc1ccc(C(Cl)CCCl)cc1 | -72 | addition |
| FC1=CC/C(=C\C(Cl)CCl)C=C1 | +56 | addition |
| Fc1ccc(CC(Cl)CCl)cc1 | -75 | addition |
| FC1=CC=C(/C=C/CCl)C(Cl)C1 | +52 | addition |
| F[C@]1(Cl)C=C[C@H](/C=C/CCl)C=C1 | +79 | addition |
| F[C@H]1C=C[C@@](Cl)(/C=C/CCl)C=C1 | +89 | addition |
| FC1=CC=C(/C=C/CCl)CC1Cl | +64 | addition |
| FC1=C[C@@H](Cl)[C@H](/C=C/CCl)C=C1 | +87 | addition |
| F[C@@H]1C=CC(/C=C/CCl)=C[C@H]1Cl | +67 | addition |